Computed reactions, easiest found (gas phase, electronic energies; machine-learned potential, ±0.016 eV)

CC(=O)C1=C(O)CC1C
→ C/C(O)=C1/C(=O)CC1C: barrier 0.30 eV; energy change -0.13 eV
→ C=C(O)/C(=C/C)C(C)=O: barrier 1.68 eV; energy change 0.14 eV
→ CC(=O)C(=C=O)C(C)C: barrier 3.34 eV; energy change -0.41 eV